Computed reactions and their energies (gas phase, no zero-point energy; reactants and products apart; closed-shell steps only; ±0.7 kcal/mol)

Cn1occon1C
* C/N=N/C.O=CC=O, ΔE -47 kcal/mol  (retro-[4+2] cycloaddition)

* * *

C=C(N)C#CCl.COC(=N)C=O
* COC1(C=O)CC(N)=C=C(Cl)N1, ΔE -19 kcal/mol  ([4+2] cycloaddition)
* COC1(C=O)NCC(N)=C=C1Cl, ΔE -12 kcal/mol  ([4+2] cycloaddition)
* COC(=N)C1OCC(N)=C=C1Cl, ΔE -14 kcal/mol  ([4+2] cycloaddition)
* C=C(N)/C=C(\Cl)C(=O)C(=N)OC, ΔE -48 kcal/mol  (addition)
* CC(N)=C=C(Cl)COC(=N)C=O, ΔE -33 kcal/mol  (addition)

* * *

CS/C=C1/CO1.S=c1occn1Cl
* CS[C@H]([C@@H]1C=NC(=S)O1)[C@@]1(Cl)CO1, ΔE -59 kcal/mol

* * *

CC1=CCCC1N
* CC1=CCC=C1.N, ΔE 11 kcal/mol  (loss of ammonia)
* C[C@H]1[C@@H]2CC[C@]12N, ΔE 30 kcal/mol
* C[C@]12CCC[C@H]1N2, ΔE 9 kcal/mol
* CC/C=C(/C)C=N, ΔE 10 kcal/mol
* C/C=C/CCC=N, ΔE 14 kcal/mol